[1,3] hydrogen shift, calculated (gas phase, no zero-point energy; closed-shell steps only; from a machine-learned potential)

barrier in kJ/mol
NC(O)=C=CO → N/C(O)=C\C=O: 138 ± 2
C=C(N)CCCCS → CC(=N)CCCCS: 269 ± 2
N#CC(O)/C=C/C(=O)CN → N#CC(O)C=C=C(O)CN: 285 ± 3
O=C/C=C\C(O)C1CCC1 → OC=C=CC(O)C1CCC1: 303 ± 2
N#CCC(=O)/C=C/CO → N#CCC(O)=C=CCO: 306 ± 3
O=C(/C=C/C(O)Cl)OC(F)(F)F → OC(=C=CC(O)Cl)OC(F)(F)F: 332 ± 4